N=C=NC[SiH3] with 15 partners: lowest computed barriers found (gas phase, electronic energies; relative to separate molecules; from a machine-learned potential)

hydroxyborane: O[BH2-][NH+]=C=NC[SiH3], barrier -1.6 ± 0.5 kcal/mol, ΔE -4.2 ± 0.5 kcal/mol
hydrogen bromide: N/C(Br)=N/C[SiH3], barrier 2.5 ± 0.4 kcal/mol, ΔE -21.6 ± 0.5 kcal/mol
formic acid: N=C(NC[SiH3])OC=O, barrier 12.5 ± 0.6 kcal/mol, ΔE -15.8 ± 0.6 kcal/mol
acetic acid: CC(=O)OC(=N)NC[SiH3], barrier 12.5 ± 0.6 kcal/mol, ΔE -16.0 ± 0.6 kcal/mol
phosphaethene: CPN(C#N)C[SiH3], barrier 14.1 ± 0.5 kcal/mol, ΔE -36.4 ± 0.5 kcal/mol
methylamine: C[NH2+]/C([NH-])=N/C[SiH3], barrier 15.2 ± 0.5 kcal/mol, ΔE 3.3 ± 0.5 kcal/mol
vinyl alcohol: N/C(CC=O)=N/C[SiH3], barrier 18.5 ± 0.6 kcal/mol, ΔE -30.6 ± 0.6 kcal/mol
trimethylphosphine: C[PH](C)(C)N(C#N)C[SiH3], barrier 19.3 ± 0.6 kcal/mol, ΔE 12.8 ± 0.6 kcal/mol
2-methoxybutadiene: C/C=C(\C[SiH2]CN=C=N)OC, barrier 31.3 ± 0.8 kcal/mol, ΔE -30.7 ± 0.8 kcal/mol
methanol: COC(=N)NC[SiH3], barrier 32.3 ± 0.5 kcal/mol, ΔE -26.7 ± 0.5 kcal/mol
silane: [SiH3]C/N=C/N[SiH3], barrier 32.7 ± 0.4 kcal/mol, ΔE -42.6 ± 0.4 kcal/mol
ethanol: CCOC(=N)NC[SiH3], barrier 32.7 ± 0.6 kcal/mol, ΔE -25.4 ± 0.6 kcal/mol
furan: N=C1[C@@H]2C=C[C@@H](O2)N1C[SiH3], barrier 35.2 ± 0.7 kcal/mol, ΔE -1.4 ± 0.7 kcal/mol
phenol: N#CN(C[SiH3])C1C=C(O)C=CC1, barrier 42.8 ± 0.8 kcal/mol, ΔE 9.6 ± 0.8 kcal/mol
formonitrile oxide: N=C=NC/C=N\O[SiH3], barrier 54.1 ± 2.1 kcal/mol, ΔE -54.9 ± 0.6 kcal/mol